C=NC[SiH3] with 8 partners: lowest calculated barriers found (gas phase, no zero-point energy; reactants and products apart)

| partner | products | barrier (kcal/mol) | reaction energy (kcal/mol) |
|---|---|---|---|
| hydrogen fluoride | F.[CH]NC[SiH3] | 24.9 ± 0.3 | 37.3 ± 0.3 |
| methyl hydroperoxide | COOCNC[SiH3] | 32.1 ± 0.5 | -18.8 ± 0.5 |
| silane | CN([SiH3])C[SiH3] | 47.7 ± 0.4 | -34.5 ± 0.3 |
| methylamine | CNCNC[SiH3] | 41.6 ± 0.4 | -14.3 ± 0.4 |
| 1,3-butadiene | C=CCCC/N=C/[SiH3] | 31.2 ± 0.6 | -21.1 ± 0.6 |
| methanethiol | CSCNC[SiH3] | 27.6 ± 0.4 | -18.9 ± 0.4 |
| aniline | N=C1C=CC=CC1CNC[SiH3] | 29.3 ± 0.8 | 6.7 ± 0.8 |
| ethanol | C=NC[SiH2]OCC.[H][H] | 34.0 ± 0.5 | -18.7 ± 0.5 |